Computed activation energies (gas phase, no zero-point energy; closed-shell steps only; ±0.7 kcal/mol)

product, barrier (kcal/mol)

C/C(=N\CC(C)(C)C)C(C)O
C=C(C)C.C=N[C@H](C)[C@@H](C)O	62
C=C/C(C)=N/CC(C)(C)C.O	74
C/C=N\CC(C)(C)C.CC=O	98
CC(C)/C(O)=N\CC(C)(C)C	114

CC(CS)OP(C)SS
C=CCS.CP(O)SS	62
CC(S)COP(C)SS	62
C=S.CCOP(C)SS	83
C=C(C)OP(C)SS.S	83

CC(O)CSCP(O)CO
CC(O)CSC/P=C\O.O	72
C/C=C\SCP(O)CO.O	73
CC=O.CSCP(O)CO	94